Calculated relative energies of isomers, eV (gas phase, electronic energies; best shapes found)

isomer,energy
CN1CCC(O)(Cl)C1=N,0.00
CCN(C)C(=N)C(=O)Cl,0.47 ± 0.03
CN(C#N)CCC(O)Cl,0.72 ± 0.03

isomer,energy
N=C(F)C(N)=O,0.00
N=C(O)C(=N)F,0.54 ± 0.02
N=C([O-])C(=[NH2+])F,1.53 ± 0.02

isomer,energy
CN[C@H](O)O[C@H](C)[C@@H]1CO1,0.00
CC(=O)C(C)OCN(C)O,0.54 ± 0.03
C/C(=C/CO)OCN(C)O,1.35 ± 0.03
C[C@@H](OCN(C)O)[C@@H]1CO1,1.64 ± 0.03

isomer,energy
C/N=C1/OCC2=CCN(C)B21,0.00
C/N=C1/OCC2=CC=[N+](C)[BH-]21,0.59 ± 0.03
C=NC1=[O+]CC2=[B-]1N(C)CC2,1.57 ± 0.03

isomer,energy
O=NC1=CCC(C#CCl)=C1,0.00
O=NC1=CC(C#CCl)=CC1,0.10 ± 0.09
O=NC1C=CC(C#CCl)=C1,0.29 ± 0.09
ClC#CC1=CC2=NOC1C2,2.49 ± 0.09

isomer,energy
CCC(C)C1=NSCN1,0.00
CCC(C)(C#N)SCN,0.00
CCC(C)=C=NSCN,1.30 ± 0.03